Calculated relative energies of isomers, kJ/mol (gas phase, electronic energies; best shapes found; ±3 kJ/mol)

isomer,energy
CB(/N=C(\Cl)CCP)C(C)C,0
CPCC#[N+][BH-](C)C(C)(C)Cl,73
C[BH-](/[NH+]=C1\CCP1)C(C)(C)Cl,91
C[BH-]([N+]#CCCP)C(C)(C)Cl,93

---

isomer,energy
CCN(C(=N)O)C(C)=C=O,0
CCN(C#COC)C(N)=O,98
COC1[C]N(C(=N)O)CC1,127
CCN(C#COC)C(=N)O,170

---

isomer,energy
C=C(C)C(C=O)CCC#N,0
N=C1CCC(C=O)C12CC2,31
N#CCCC(C=O)C1CC1,34
N=C1CCC(C2CC2)=CO1,50
N#CCC/C(=C\O)C1CC1,67

---

isomer,energy
CC1=C[C@H](c2cccs2)[C@H](O)C1,0
C=C(C)CC(C=O)c1cccs1,38
C=C1C[C@H](C=O)[C@H]2SC=C[C@@H]2C1,47